Isomers by computed energy, eV (gas phase, electronic energies; best shapes found; ±0.03 eV)

isomer,energy
CC[C@H]1N[C@@H](Br)N=C[C@@]12CP2,0.00
CC/C=N/C(Br)NC#CCP,1.50
CC[C@H]1N[C@@H](Br)N=C=C1CP,1.86

isomer,energy
O=C=NC(=O)C=O,0.00
O=C=CON=C=O,3.51
O=C1OC2=CON12,5.45

isomer,energy
C=C=C(NC)N(N)C=O,0.00
C=C=C(NC)OCN=N,1.19
C#CC1(NC)OCN1N,1.33

isomer,energy
FC12COS1=NCO2,0.00
C=[N+]([S-])OCC(=O)F,0.43
FC12CON(CO1)S2,0.59

isomer,energy
CC[C@H]1OC[C@H](S)C(=O)S1,0.00
CC[C@H]1OC[C@@H](S)C(=O)S1,0.00
C=C(S)C(=O)SC(O)CC,0.13
CCC(O)S/C(O)=C1\CS1,1.28

isomer,energy
C=CC(=O)N([SiH3])CC,0.00
C=C=C(O)N([SiH3])CC,1.72
C=C=C([O-])[NH+]([SiH3])CC,2.71